[1,3] hydrogen shift: 10 computed examples (gas phase, no zero-point energy; closed-shell steps only; machine-learned potential, ±0.6 kcal/mol)

barrier, reaction energy in kcal/mol
CS(=O)CC(=O)CO>>[CH2-][S+](O)CC(=O)CO  55  32
CN(C)C(O)C(=O)CS(C)(=O)=O>>CN(C)C(O)C(=O)C=S(C)(=O)O  65  31
CS(=O)CC(=O)C(O)C=O>>CS(=O)/C=C(\O)C(O)C=O  66  3
C#CC(N)=C=CC>>C#C/C(N)=C\C=C  67  -18
COCCC(=O)C(O)CN>>COC/C=C(/O)C(O)CN  68  14
CS(=O)(=O)CC(=O)C(O)C#N>>CS(=O)(=O)/C=C(\O)C(O)C#N  68  5
CC(=O)C(O)C(N)=O>>C=C(O)C(O)C(N)=O  72  12
CC(=O)C(O)C(=O)CN>>CC(=O)C(O)/C(O)=C\N  72  12
CC(=O)C(O)Cl>>C/C(O)=C(\O)Cl  74  13
NC(=O)C(O)C(=O)CF>>NC(=O)C(O)/C(O)=C\F  74  10